Calculated reactions, lowest barriers found (gas phase, electronic energies; reactants and products apart; closed-shell steps only; from a machine-learned potential)

product, barrier, reaction energy (kcal/mol)

From C#CC(=C)CS.C=CP(C)N
CP(N)C1CC=C=C(CS)C1	27 ± 1	-19 ± 1
CP(N)C1C=C=C(CS)CC1	29 ± 1	-21 ± 1
C#C/C(=C\S)CC(C)P(C)N	33 ± 1	-29 ± 1
CP(N)[C@@H]1CC[C@@]2(CS)C=C12	53 ± 2	-10 ± 1
From C=C(O)C(CF)=C(O)O
C/C(O)=C(/CF)C(=O)O	15 ± 1	-22 ± 1
C=C=C(CF)C(=O)O.O	32 ± 1	13 ± 1
OC1=C(CF)C(O)(O)C1	46 ± 1	13 ± 1
From C#CC(O)(CN)COC
C=C1NCC1(O)COC	74 ± 1	-10 ± 1
C=C1OC1(CN)COC	77 ± 1	3 ± 1
C#C/C(=C\N)COC.O	77 ± 1	5 ± 1
C#C.COCC(=O)CN	78 ± 1	16 ± 1
From CC(C#CCBr)(NN)ON
C/C(C#CCBr)=N\N.[NH3+][O-]	33 ± 1	32 ± 1
From O=C(C#CO)OCNO
C=NO.O=C(O)C#CO	27 ± 1	7 ± 1
O=C=C=C(O)OCNO	38 ± 1	-8 ± 1
O=C=C=CO.O=CNO	51 ± 1	-3 ± 1
O=C(C#CO)ONCO	63 ± 1	2 ± 1
N=COC(=O)C#CO.O	66 ± 1	-25 ± 1
From C=C1[C@@H](P)O[C@@]1(O)F
C=C1C(=O)OC1P.F	31 ± 1	-4 ± 1
C=C(C(=O)F)C(O)P	40 ± 1	-21 ± 1
C=C(C=P)C(O)(O)F	51 ± 1	-14 ± 1
OC1=C(CF)C(P)O1	56 ± 1	12 ± 1
C=C=C(O)F.O=CP	69 ± 1	39 ± 1
From CC1=C(C=O)CN=C1
CC1=CN=CC1C=O	33 ± 1	7 ± 1
Cc1c[nH]cc1C=O	35 ± 1	-16 ± 1
C=C1C=NC/C1=C/O	36 ± 1	13 ± 1
C=C(C=O)C1(C)C=N1	73 ± 2	43 ± 1
From C=C(C#CO)C(C)(C)OC
C=O.CC(C)=C(C)C#CO	46 ± 1	9 ± 1
C=C1/C(=C\O)COC1(C)C	57 ± 2	-43 ± 1
C=C(C=C=O)C(C)(C)OC	60 ± 1	-33 ± 1
From N#COC12CN1S2
C=NC(=S)OC#N	26 ± 2	-43 ± 1
O=C=NSC1=NC1	33 ± 1	-36 ± 1
O=C=NCC1=NS1	37 ± 1	-46 ± 1
From O=C=CP1OS1.SC1=C(Cl)C1
O=C1CP(SC2=C(Cl)C2)SO1	22 ± 1	-49 ± 1
S[C@@]1(OC#CP2OS2)C[C@H]1Cl	32 ± 1	-3 ± 1
O=C(CP1OS1)SC1=C(Cl)C1	33 ± 1	-24 ± 1
SC1(O/C=C\P2OS2)C=C1Cl	36 ± 1	-2 ± 1
From CC1CPC1=S.NC1=C(CO)N1
C[C@@H]1CP=C1S[C@]1(N)N[C@H]1CO	6 ± 1	-63 ± 1
C[C@@H]1CP([C@@]2(CO)NC2=N)[C@@H]1S	13 ± 1	-55 ± 1
From C=CC#CC(C#N)C=O
C=Cc1cc(C#N)co1	54 ± 1	-43 ± 1
C=CC#C/C(C#N)=C/O	61 ± 1	-5 ± 1
C=CC1=C=C(C#N)CO1	62 ± 1	24 ± 1
CC=C=C=C(C#N)C=O	65 ± 1	-2 ± 1
N#CC=C=C=CCC=O	69 ± 1	2 ± 1
CC=C=C=CC#N.[C-]#[O+]	78 ± 2	0 ± 1
C=C=C=C1C(=N)C1C=O	79 ± 1	46 ± 1